[1,2] shift of a group: 4 computed examples (gas phase, electronic energies; closed-shell steps only)

(reaction energy, barrier; kcal/mol)
N[C@@H]1CC[C@@H]2C[C@@H]2OS1 → N[C@@H]1CC[C@@H]2C[C@@H]2[O+]1[S-]: 33 ± 1, 48 ± 1
PSC1(Br)CCO1 → S=[PH2]C1(Br)CCO1: -5 ± 1, 61 ± 2
C=C1NC(=C)C1(F)N=O → C=c1[nH]c(=C)[n+]([O-])c1F: -30 ± 1, 33 ± 1
C=CC(F)P → C=CC=[PH2]F: -3 ± 1, 50 ± 1